Easiest reactions found, calculated (gas phase, electronic energies; products apart; closed-shell steps only; machine-learned potential)

# CCn1[nH]nnc1=O
→ CCN=N.N#N.[C-]#[O+]: Ea = 29.7 ± 0.6 kcal/mol; energy change -24.4 ± 0.6 kcal/mol
→ CCn1n[nH+]nc1[O-]: Ea = 41.3 ± 0.6 kcal/mol; energy change -9.1 ± 0.6 kcal/mol  ([1,2] hydrogen shift)
→ C=C.Oc1nn[nH]n1: Ea = 46.6 ± 0.6 kcal/mol; energy change 11.0 ± 0.6 kcal/mol  (loss of ethylene)
→ CCN=C=O.[N-]=[N+]=N: Ea = 49.3 ± 0.6 kcal/mol; energy change 1.3 ± 0.6 kcal/mol  (retro-[3+2] cycloaddition)
→ CC[NH+]1N=NN=C1[O-]: Ea = 52.8 ± 0.6 kcal/mol; energy change 16.2 ± 0.6 kcal/mol  ([1,2] hydrogen shift)
→ CCn1nnnc1O: Ea = 111.8 ± 0.6 kcal/mol; energy change -14.3 ± 0.6 kcal/mol  ([1,5] hydrogen shift)
# C=C=NO/C(CC)=N\C
→ C=CN1OC1(CC)N=C: Ea = 45.0 ± 0.6 kcal/mol; energy change 2.2 ± 0.6 kcal/mol
→ C=C[N-]OC(CC)=[N+]=C: Ea = 46.4 ± 0.6 kcal/mol; energy change 22.0 ± 2.1 kcal/mol  ([1,6] hydrogen shift)